Isomers by computed energy, kJ/mol (gas phase, no zero-point energy; best shapes found; machine-learned potential, ±3 kJ/mol)

CC(C)=C1CNC(=O)N1 < CC(C)C1=NC(=O)NC1 < CC(C)C1C=NC(=O)N1 < CC(C)C1=NC(O)=NC1 < CC(C)C(=N)CN=C=O < CC(C)=C(N)CN=C=O
0, 8, 24, 51, 67, 84

COC(O)(C#CCO)CC=N < CO/N=C\CC(O)=C=CCO < CONCCC(=O)C#CCO < CONC(C)C(=O)C#CCO < CON[C@H]1C[C@@]1(O)C#CCO < CON[C@H]1C[C@@]1(O)/C=C1\CO1
0, 109, 122, 123, 203, 229